Computed reactant, transition state and product (gas phase, electronic energies; ±3 kJ/mol)

CC(F)C1=C(O)OCC1 → C/C=C1\CCOC1=O.F (loss of hydrogen fluoride)

18
reactant, positions in Å
C -0.33 1.03 -2.04
C -0.76 -0.19 -1.25
F -2.16 -0.15 -1.11
C -0.15 -0.27 0.10
C -0.78 -0.25 1.29
O -2.07 -0.19 1.61
O 0.02 -0.28 2.37
C 1.34 -0.58 1.87
C 1.33 -0.24 0.38
H -0.56 1.93 -1.47
H -0.85 1.06 -2.99
H 0.74 0.99 -2.22
H -0.55 -1.09 -1.83
H -2.56 -0.13 0.79
H 2.06 -0.01 2.46
H 1.51 -1.65 2.03
H 1.90 -0.98 -0.19
H 1.77 0.74 0.17

18
transition state, 72 kJ/mol above the reactant
C -0.15 0.33 -2.33
C -0.69 -0.32 -1.11
F -2.30 0.63 -0.74
C -0.02 -0.28 0.11
C -0.75 -0.49 1.26
O -2.03 -0.59 1.33
O -0.06 -0.40 2.39
C 1.33 -0.24 1.98
C 1.29 0.32 0.55
H 0.39 1.24 -2.09
H -0.96 0.55 -3.02
H 0.54 -0.37 -2.82
H -1.38 -1.13 -1.26
H -2.35 -0.10 0.44
H 1.79 0.42 2.71
H 1.80 -1.22 2.01
H 2.16 -0.02 -0.02
H 1.28 1.41 0.55

18
product, -93 kJ/mol relative to the reactant
C 0.27 0.26 -2.37
C -0.49 -0.07 -1.14
F -3.65 -0.87 -0.57
C -0.02 0.05 0.11
C -0.82 -0.31 1.30
O -1.99 -0.58 1.40
O -0.03 -0.26 2.39
C 1.35 -0.07 2.01
C 1.33 0.50 0.59
H 1.27 0.64 -2.16
H -0.26 1.01 -2.96
H 0.36 -0.63 -3.00
H -1.51 -0.43 -1.26
H -3.10 -0.77 0.18
H 1.79 0.60 2.75
H 1.84 -1.04 2.06
H 2.16 0.13 -0.00
H 1.38 1.59 0.61

Bond lengths, start to saddle to product (Å; atoms in order): C2–F3 1.41, 1.90, 3.30; O6–H14 0.96, 1.06, 1.66; F3–H14 1.94, 1.39, 0.94